Isomers, calculated energies in kcal/mol (electronic energies, gas phase; best shapes found; from a machine-learned potential, ±0.5 kcal/mol)

| isomer | energy |
|---|---|
| OCC12CN1C2 | 0.0 |
| C=CC[N+](=C)[O-] | 8.5 |
| C=C1CN(O)C1 | 14.2 |

---

| isomer | energy |
|---|---|
| CC(=N)COC(C)=O | 0.0 |
| CC(=O)O/C=C(\C)N | 4.5 |
| C=C(O)O/C=C(\C)N | 30.3 |